Calculated barriers (gas phase, no zero-point energy; relative to separate molecules)

**C#CCc1ccccc1.C=CC(=C)C**
→ C=CC(=C)C/C=C/Cc1ccccc1: Ea = 34.2 ± 0.6 kcal/mol  (addition)
→ C#CC[C@]12C=C[C@H](C=C1)C[C@@H]2C(=C)C: Ea = 35.7 ± 0.6 kcal/mol  ([4+2] cycloaddition)
**C#Cc1ccc(C#N)cc1.C=CC(=C)C**
→ CC1=CCC=C(c2ccc(C#N)cc2)C1: Ea = 23.8 ± 1.1 kcal/mol  ([4+2] cycloaddition)
**C#C.C=CC(=C)C**
→ CC1=CCC=CC1: Ea = 24.9 ± 0.3 kcal/mol  ([4+2] cycloaddition)
→ C=C=C(C)CC=C: Ea = 41.7 ± 0.3 kcal/mol  (addition)
**C#CCC=C.C=CC(=C)C**
→ C=CCC1=CCC(C)=CC1: Ea = 26.4 ± 0.4 kcal/mol  ([4+2] cycloaddition)
→ C=CC=C=CC(C)(C)C=C: Ea = 37.3 ± 0.4 kcal/mol  (addition)
→ C#C/C=C/CCC=C(C)C: Ea = 41.2 ± 2.0 kcal/mol  (addition)
**C#CSC.C=CC(=C)C**
→ CSC1=CCC(C)=CC1: Ea = 22.1 ± 0.6 kcal/mol  ([4+2] cycloaddition)
**C#CCC#C.C=CC(=C)C**
→ C#CCC1=CCC=C(C)C1: Ea = 25.0 ± 0.4 kcal/mol  ([4+2] cycloaddition)
→ C#CC=C=CC(C)C(=C)C: Ea = 35.8 ± 0.4 kcal/mol  (addition)
→ C#CC=C=CC(C)(C)C=C: Ea = 35.8 ± 0.4 kcal/mol  (addition)
→ C#CCC(=C)CC(C)=C=C: Ea = 42.5 ± 0.4 kcal/mol  (addition)
**C#CCC(=O)O.C=CC(=C)C**
→ CC1=CCC=C(CC(=O)O)C1: Ea = 24.9 ± 0.5 kcal/mol  ([4+2] cycloaddition)
→ C#CCC1(O)CC(C)=CCO1: Ea = 34.7 ± 0.4 kcal/mol  ([4+2] cycloaddition)
→ C#CCC(O)(O)CC(=C)C=C: Ea = 41.2 ± 0.4 kcal/mol  (addition)
→ C#C/C=C(/O)OCC(C)C=C: Ea = 52.0 ± 0.5 kcal/mol  (addition)
**C#CN.C=CC(=C)C**
→ CC1=CCC=C(N)C1: Ea = 25.4 ± 0.6 kcal/mol  ([4+2] cycloaddition)
→ C=C(C)C(C)C=C=N: Ea = 29.8 ± 0.6 kcal/mol  (addition)